Calculated barriers (gas phase, no zero-point energy; relative to separate molecules; closed-shell steps only; machine-learned potential)

# N[C@@H]1B[C@@H]2CO[C@H]12

| product | barrier (kJ/mol) | kind |
|---|---|---|
| N=C[BH-]1C2C[OH+]C12 | 318 ± 3 |  |

* * *

# CC/C(=N\C)C(C)(N)CS

| product | barrier (kJ/mol) | kind |
|---|---|---|
| CC[C@@]1(NC)SC[C@@]1(C)N | 104 ± 3 |  |
| C.C=NC(=C)C(C)(N)CS | 343 ± 3 | loss of methane |

* * *

# COS(=O)(=O)OCNC(C)=O

| product | barrier (kJ/mol) | kind |
|---|---|---|
| C=NC(C)=O.COS(=O)(=O)O | 135 ± 3 |  |
| C.COS(=O)(=O)OCN=C=O | 371 ± 3 | loss of methane |

* * *

# CC(C#N)CS.CC1=[N+](S[O-])COC1=O

| product | barrier (kJ/mol) | kind |
|---|---|---|
| C[C@@H](C#N)CS[C@@]1(C)[C@H]([O-])OCN1[S+]=O | 292 ± 10 | addition |

* * *

# C=C1CPC(C)C1

| product | barrier (kJ/mol) | kind |
|---|---|---|
| C[C@@H]1C[C@]2(C)CP12 | 257 ± 9 |  |
| C=CPCC(=C)C | 264 ± 2 |  |
| C=C(C)C/P=C/C | 317 ± 9 |  |
| C.C=C1CC=PC1 | 370 ± 9 | loss of methane |
| C[C@]12CP[C@H](C1)C2 | 410 ± 2 |  |

* * *

# C[C@@H](P)[C@@H](Cl)[C@H](N)F

| product | barrier (kJ/mol) | kind |
|---|---|---|
| C[C@@H](P)[C@@H](Cl)C=N.F | 189 ± 3 | loss of hydrogen fluoride |
| C[C@H](Cl)[C@H](P)[C@H](N)F | 224 ± 3 |  |
| C/C(P)=C/C(N)F.Cl | 250 ± 2 | loss of hydrogen chloride |
| CC(P)/C=C(/N)F.Cl | 268 ± 2 | loss of hydrogen chloride |
| C[C@@H](P)[C-](Cl)[C@H]([NH3+])F | 304 ± 2 | [1,3] hydrogen shift |
| CC(P)CCl.N=CF | 450 ± 2 |  |

* * *

# CON(C)C(C)O

| product | barrier (kJ/mol) | kind |
|---|---|---|
| CC=O.CNOC | 182 ± 2 | loss of acetaldehyde |
| C/N=C(\C)O.CO | 255 ± 2 | loss of methanol |
| C=NC(C)O.CO | 264 ± 2 | loss of methanol |
| COC(C)N(C)O | 323 ± 2 |  |

* * *

# C[C@@H]1CCO[C@]1(C)NN

| product | barrier (kJ/mol) | kind |
|---|---|---|
| C/C(=N\N)C(C)CCO | 239 ± 3 |  |
| C/C(=N/N)C(C)CCO | 260 ± 3 |  |
| C=C(NN)C(C)CCO | 306 ± 3 |  |

* * *

# COCC#CCON

| product | barrier (kJ/mol) | kind |
|---|---|---|
| C=C=CCOC.N=O | 197 ± 3 |  |
| C=C=CCON.C=O | 203 ± 2 | loss of formaldehyde |
| COCC#CC=O.N | 267 ± 2 | loss of ammonia |

* * *

# FC#C/C=C/S.NC1=C2CC2S1

| product | barrier (kJ/mol) | kind |
|---|---|---|
| N[C@@]12S[C@H]3C[C@]31[C@H](S)C=C=C2F | 39 ± 4 | [4+2] cycloaddition |
| N[C@@]12S[C@H]3C[C@]31[C@@H](S)C=C=C2F | 42 ± 4 | [4+2] cycloaddition |

* * *

# C/C=N\C(=O)CC(=O)S

| product | barrier (kJ/mol) | kind |
|---|---|---|
| C=C/N=C(\O)CC(=O)S | 147 ± 3 | [1,5] hydrogen shift |
| C/C=N\C(C)=O.O=C=S | 301 ± 3 |  |

* * *

# C/C=C/CC(=O)SC

| product | barrier (kJ/mol) | kind |
|---|---|---|
| C=C[C@@H]1C[C@@]1(O)SC | 269 ± 2 |  |
| C/C=C/C(C=O)SC | 296 ± 2 |  |
| C=C[C@@H]1C[C@]1(O)SC | 315 ± 3 |  |
| C#CC.C=C(O)SC | 335 ± 2 |  |